Addition, calculated (gas phase, no zero-point energy; relative to separate molecules; closed-shell steps only)

(barrier, reaction energy; kcal/mol)
- O=C(O)/C=C/O.[SiH4] → O/C=C/C(O)O[SiH3]: 42.0 ± 0.5, -19.5 ± 0.5
- C=CN(C)C.O/C=C\F → C[C@H]([C@@H](F)C=O)N(C)C: 18.1 ± 0.6, -28.1 ± 0.6
- C=C(C)/C=C/O.F → C/C(=C\CO)CF: 70.1 ± 0.5, -2.9 ± 0.5
- C#CC/C=C/O.C#[N+][O-] → C#CC/C=C/O/C=N\O: 29.2 ± 0.6, -24.2 ± 0.6
- C=CO.CN=[N+]=[N-] → C/N=[N+](/[NH-])CC=O: 39.5 ± 0.5, 4.5 ± 0.5
- C=CO.O/C=C/F → O=CCC(F)CO: 30.6 ± 0.5, -37.9 ± 0.5
- Nc1ccccc1.O/C=C\Br → NC1=CC=CC[C@H]1[C@@H](Br)C=O: 47.4 ± 0.8, 1.8 ± 0.8
- C1=CCC=C1.O/C=C/CCO → OCC/C=C/OC1CC=CC1: 51.2 ± 0.5, -12.5 ± 0.5
- O.O/C=C\Br → OCC(O)Br: 71.7 ± 0.4, -14.1 ± 0.3
- CC(=O)/C=C/O.O=CO → CC(=O)CC(O)OC=O: 28.8 ± 0.4, -17.3 ± 0.4
- C=CC(=C)OC.N/C=C\O → C=C(OC)[C@H](C)[C@@H](O)C=N: 31.5 ± 0.7, -26.4 ± 0.7
- C=CC=C.CC(=O)O/C=C/O → C=C[C@H](C)[C@@H](C=O)OC(C)=O: 28.7 ± 0.5, -33.1 ± 0.5
- C=C1BC=NO1.CPC(C)CCl → C=C1BCN(P(C)C(C)CCl)O1: 70.5 ± 2.2, -12.4 ± 0.9
- C=CC/C=C/O.Cl → CC(Cl)C/C=C/O: 36.0 ± 0.5, -20.9 ± 0.5
- C#[N+][O-].O/C=C/C(F)F → O/N=C\O/C=C/C(F)F: 31.6 ± 0.6, -23.1 ± 0.6